Calculated relative energies of isomers, kJ/mol (electronic energies, gas phase; best shapes found; from a machine-learned potential, ±3 kJ/mol)

N[C@@]1(P)CS[C@@]1(N)CO < N[C@@H](C=O)[C@@](N)(P)CS < N[C@]1(CO)SC[C@@]1(N)P < N/C(=C/O)C(N)(P)CS
0, 3, 8, 13

---

COCOB(C#N)PC < C=[O+][B-](C#N)(OC)PC < COCO/[B-](C#[NH+])=P/C < COC[OH+]/[B-](C#N)=P/C
0, 57, 178, 182